Loss of isocyanic acid: 11 computed examples (gas phase, electronic energies; closed-shell steps only; machine-learned potential)

barrier in kJ/mol
N#COCC[SiH]1CO1 | C=C[SiH]1CO1.N=C=O | 136 ± 2
CC1=NNC2(NO2)O1 | CC(=O)N=N.N=C=O | 177 ± 9
CNC(N)(CO)N=C=O | CNC(=N)CO.N=C=O | 233 ± 3
C=C(CC)SNC=O | CCC(C)=S.N=C=O | 242 ± 2
NC(=O)C1C=COC1 | C1=CCOC1.N=C=O | 293 ± 2
C=C(C=O)CO/C=C/C(N)=O | C=COCC(=C)C=O.N=C=O | 303 ± 3
C=COCC(=C)C(N)=O | C=CCOC=C.N=C=O | 341 ± 3
CC(CO)SC(=N)C(=N)O | CC(CO)SC=N.N=C=O | 344 ± 3
NC(=O)[C@@]1(Cl)CN[C@@H]1F | F[C@H]1NC[C@H]1Cl.N=C=O | 369 ± 3
NC(=O)C1C=COC1 | C1=COCC1.N=C=O | 369 ± 2
CC(OCS)C(=N)O | CCOCS.N=C=O | 370 ± 2